Easiest reactions found, calculated (gas phase, no zero-point energy; reactants and products apart)

Start: Cl.O/C=C/c1ccccc1
* OC(Cl)Cc1ccccc1, Ea = 112 ± 3 kJ/mol; energy change -77 ± 3 kJ/mol  (addition)
* OCC(Cl)c1ccccc1, Ea = 165 ± 3 kJ/mol; energy change -60 ± 3 kJ/mol  (addition)
* O/C=C/C1(Cl)C=CCC=C1, Ea = 173 ± 3 kJ/mol; energy change 80 ± 3 kJ/mol  (addition)
* OC(Cl)/C=C1\C=CC=CC1, Ea = 177 ± 3 kJ/mol; energy change 63 ± 3 kJ/mol  (addition)
* O/C=C/C1=CC=CC(Cl)C1, Ea = 185 ± 3 kJ/mol; energy change 55 ± 3 kJ/mol  (addition)
* O/C=C/[C@@H]1C=CC=C[C@H]1Cl, Ea = 228 ± 3 kJ/mol; energy change 82 ± 3 kJ/mol  (addition)


Start: CS(=O)/C=C/O.S
* CS(=O)CC(O)S, Ea = 173 ± 2 kJ/mol; energy change -85 ± 2 kJ/mol  (addition)


Start: C#N.O/C=C/CO
* C=NC(C=O)CO, Ea = 171 ± 2 kJ/mol; energy change -38 ± 2 kJ/mol  (addition)


Start: C#CC(C)CCC=N
* C=C=CC.C=CC=N, Ea = 225 ± 2 kJ/mol; energy change 86 ± 2 kJ/mol
* C#CC(C)C/C=C/N, Ea = 286 ± 2 kJ/mol; energy change 7 ± 2 kJ/mol  ([1,3] hydrogen shift)
* C#CC(C)CC.C#N, Ea = 424 ± 2 kJ/mol; energy change 32 ± 2 kJ/mol  (loss of hydrogen cyanide)
* C=C1[C@@H](C)[C@@H]1CC=N, Ea = 440 ± 2 kJ/mol; energy change 15 ± 2 kJ/mol


Start: N[C@@H]1CP[C@@]1(F)OCC#CCl
* F.NC1CP=C1OCC#CCl, Ea = 186 ± 3 kJ/mol; energy change 37 ± 3 kJ/mol  (loss of hydrogen fluoride)
* C=C=C(F)Cl.NC1CPC1=O, Ea = 215 ± 3 kJ/mol; energy change 21 ± 3 kJ/mol
* CPC(F)(C=N)OCC#CCl, Ea = 395 ± 3 kJ/mol; energy change 11 ± 3 kJ/mol


Start: C=CO.O/C=C/C1CCC1
* O=CCC(O)CC1CCC1, Ea = 119 ± 2 kJ/mol; energy change -134 ± 2 kJ/mol  (addition)
* CC=O.O=CCC1CCC1, Ea = 124 ± 2 kJ/mol; energy change -72 ± 2 kJ/mol
* C[C@@H](O)[C@H](O)C=C1CCC1, Ea = 172 ± 2 kJ/mol; energy change -97 ± 2 kJ/mol  (addition)
* OCCC(O)C=C1CCC1, Ea = 176 ± 2 kJ/mol; energy change -81 ± 2 kJ/mol  (addition)
* CC(O)O/C=C/C1CCC1, Ea = 185 ± 2 kJ/mol; energy change -91 ± 2 kJ/mol  (addition)
* O[C@@H]1C[C@@H](O)C1C1CCC1, Ea = 194 ± 9 kJ/mol; energy change -72 ± 2 kJ/mol  ([2+2] cycloaddition)